Computed reactions and their energies (electronic energies, gas phase; products apart; closed-shell steps only; ±0.6 kcal/mol)

# C=C[C@@H](O)[C@H](C)[C@H](C)Cl

| product | reaction energy (kcal/mol) | kind |
|---|---|---|
| C/C=C\O.C=CC(C)Cl | 21.8 |  |
| C=C.C[C@H](Cl)[C@@H](C)C=O | 15.4 | loss of ethylene |
| C=CC=O.CCC(C)Cl | 10.6 |  |

---

# NCO[SiH2]C1CCC1

| product | reaction energy (kcal/mol) | kind |
|---|---|---|
| C=N.O[SiH2]C1CCC1 | 15.9 |  |
| C=C.C=C[SiH2]OCN | 20.8 | retro-[2+2] cycloaddition |
| C=CCC[SiH2]OCN | -4.7 |  |
| CCCC1NCO[SiH2]1 | -12.0 |  |